[1,5] hydrogen shift: 15 computed examples (electronic energies, gas phase; closed-shell steps only; machine-learned potential)

(barrier, reaction energy; kJ/mol)
- C/C=C(OC)\C(Cl)=C/O → CC/C(OC)=C(/Cl)C=O: 94 ± 3, -32 ± 3
- CCc1ccc(C(F)(F)F)cc1 → CC=C1C=CC(C(F)(F)F)C=C1: 398 ± 4, +107 ± 4
- FC/C=C1\NC\C1=C\S → FCCC1=C(C=S)CN1: 86 ± 3, -24 ± 3
- C=NC(/C=C(\Cl)C#CC)ON → C=C=C=C(Cl)CC(N=C)ON: 317 ± 3, +38 ± 3
- CCc1ccc(F)cc1 → CC=C1C=CC(F)C=C1: 411 ± 3, +113 ± 3
- C/N=C(\C)N(C)OCC(C)=S → CN/C(C)=[N+](/C)O/C=C(\C)[S-]: 128 ± 3, +107 ± 3
- CCc1ccccc1 → CC=C1C=CCC=C1: 405 ± 1, +113 ± 1
- CCC1=CC(=N)N(C)C1 → CCc1cc(N)n(C)c1: 388 ± 3, -15 ± 3
- CCc1ccncc1 → CC=C1C=CNC=C1: 430 ± 2, +86 ± 2
- C/C=C/C(=N\C)OCC → C=N/C(=C\CC)OCC: 178 ± 3, +39 ± 3
- N=C1C2=C1C(Cl)CC2 → NC1=C2C1=CCC2Cl: 326 ± 2, +66 ± 2
- CC1C(Cl)=C1C#CO → CC1=C(Cl)C1=C=CO: 298 ± 2, -22 ± 2
- C/C(CO)=N\N=C(/F)OCl → CC(=C/O)/N=N/C(F)OCl: 425 ± 3, +11 ± 3
- OCCCCc1cccs1 → OCCC/C=C1/C=CCS1: 398 ± 3, +57 ± 3
- C/C(F)=C(C=O)\C=C(/C)F → C=C(F)C(=C\O)/C=C(\C)F: 256 ± 3, +32 ± 3